Computed activation energies (gas phase, electronic energies; relative to separate molecules; ±0.7 kcal/mol)

reactant: CC(=C=O)[Si](C)(C)C.CNC
product: CC(C(=O)N(C)C)[Si](C)(C)C
barrier: 37.1 kcal/mol

reactant: C#CCCC=C=O.CBC
product: C#CCC/C=C\OB(C)C
barrier: 7.9 kcal/mol

reactant: C#CCCC=C=O.CBC
product: C=C1CCC=C1OB(C)C
barrier: 15.2 kcal/mol

reactant: C#CCCC=C=O.CBC
product: C#CCC/C=C(/C)OBC
barrier: 22.4 kcal/mol